Isomers by computed energy, kJ/mol (gas phase, no zero-point energy; best shapes found; from a machine-learned potential)

| isomer | energy |
|---|---|
| CC1=C(O)[C@@](Br)(C#N)[C@H](F)C1 | 0 |
| CC(=C/CF)/C(O)=C(/Br)C#N | 57 ± 3 |
| CC(/C=C/F)=C(\O)C(Br)C#N | 79 ± 3 |
| C=C/C(C)=C(/O)C(F)(Br)C#N | 110 ± 3 |
| CC1=C(O)C(Br)=C=NC1CF | 258 ± 3 |

| isomer | energy |
|---|---|
| CN1CCC(=O)C1 | 0 |
| C=CN(C)CC=O | 85 ± 2 |
| C=COC/C=N/C | 120 ± 2 |
| C/C=[N+](C)\C=C/[O-] | 121 ± 2 |
| C=COC/C=N\C | 134 ± 2 |

| isomer | energy |
|---|---|
| C=NC(N)(OC)OC | 0 |
| CONCC(=N)OC | 105 ± 2 |
| CON1CC1(N)OC | 200 ± 2 |

| isomer | energy |
|---|---|
| C=C=CCC(=C)C | 0 |
| C#CC1CC1(C)C | 20 ± 1 |
| C=C1[C@@H]2[C@@H]1C2(C)C | 67 ± 1 |

| isomer | energy |
|---|---|
| C=CC(=O)C(C)=C=S | 0 |
| C/C(C=S)=C1/C=CO1 | 109 ± 2 |
| CC(=C=S)C1=CCO1 | 124 ± 2 |
| CC1=C2OCC2C1=S | 225 ± 2 |

| isomer | energy |
|---|---|
| C=C(C)N1CCC=C1N | 0 |
| CC1(C)N2CC=CC21N | 33 ± 3 |
| C[C@@]12C[C@H]3CCN1[C@]32N | 57 ± 3 |
| CC(C)=[N+]1CCC=C1[NH-] | 102 ± 3 |
| C=C(C)[NH+]1CCC=C1[NH-] | 151 ± 3 |